Loss of methylamine, calculated reaction energy (gas phase, electronic energies; products apart; closed-shell steps only; machine-learned potential, ±2 kJ/mol)

reaction energy in kJ/mol
NCOCC1CO1>>CN.O=CC1CO1  50
CC(CN)/N=N\O>>C/C=N/N=O.CN  128
C=NC[C@H](C)[C@H](S)CN>>C=NCC(C)C=S.CN  102
CC(CN)(CN)CO>>C=C(CN)CO.CN  117
CC(=N)CC(O)CN>>CC(=N)CC=O.CN  90
C/C(OC=O)=C(/O)CN>>CC(=C=O)OC=O.CN  119